Isomers by computed energy, kcal/mol (gas phase, no zero-point energy; best shapes found; machine-learned potential)

| isomer | energy |
|---|---|
| CC(=N)C1=NNC=CC1 | 0.0 |
| CC(=N)C1=NN=CCC1 | 4.9 ± 0.6 |
| C/C(N)=C1/C=CC=NN1 | 7.3 ± 0.6 |
| C/C(N)=C1/CC=CN=N1 | 12.7 ± 0.6 |
| C[C@]1(N)C2=NN=C[C@H]1C2 | 72.3 ± 0.7 |

| isomer | energy |
|---|---|
| CC1=C(O)C=C(N=O)CSC1 | 0.0 |
| C=C(C)[C@H]1C=C(N=O)[C@H](S)O1 | 15.8 ± 2.1 |
| C=C(C)C(O)/C=C(\C=S)N=O | 24.0 ± 0.8 |
| C[C@]12CON=C(C=S)[C@@H]1[C@H]2O | 45.4 ± 0.8 |